Lowest calculated barriers found (gas phase, electronic energies; products apart)

COC(=O)C1=C[C@H]2CC[C@@H]1C2
  C=C.COC(=O)C1=CCC=C1   activation energy 198 ± 2 kJ/mol   energy change 127 ± 2 kJ/mol  (retro-[4+2] cycloaddition)


COCC1=C[C@H]2CC[C@@H]1C2
  C=C1C[C@H]2CC[C@@H]1C2.C=O   activation energy 198 ± 2 kJ/mol   energy change 25 ± 2 kJ/mol  (loss of formaldehyde)
  CCC1C=CC=C1COC   activation energy 283 ± 9 kJ/mol   energy change 15 ± 2 kJ/mol
  C=C[C@@H]1CC=C[C@H]1COC   activation energy 319 ± 2 kJ/mol   energy change 38 ± 2 kJ/mol
  COC[C@@H]1[C@@H]2CC[C@H]3[C@@H]2[C@H]31   activation energy 379 ± 9 kJ/mol   energy change 93 ± 2 kJ/mol


CC(C)C1=C[C@H]2CC[C@@H]1C2
  C=C.CC(C)C1=CCC=C1   activation energy 204 ± 2 kJ/mol   energy change 124 ± 2 kJ/mol  (retro-[4+2] cycloaddition)
  C=CC1CC=C(C(C)C)C1   activation energy 323 ± 2 kJ/mol   energy change 35 ± 2 kJ/mol
  CC(C)C1=CC[C@@H]2[C@H](C)[C@H]12   activation energy 402 ± 2 kJ/mol   energy change 52 ± 2 kJ/mol


CP(C)C(O)CC=O
  C=CO.CP(C)C=O   activation energy 162 ± 2 kJ/mol   energy change 107 ± 2 kJ/mol
  CP(C)C(=O)CCO   activation energy 230 ± 2 kJ/mol   energy change -13 ± 2 kJ/mol
  CP(C)/C=C/C=O.O   activation energy 230 ± 2 kJ/mol   energy change 40 ± 2 kJ/mol  (loss of water)
  CP(C)C(O)/C=C/O   activation energy 300 ± 2 kJ/mol   energy change 44 ± 2 kJ/mol  ([1,3] hydrogen shift)
  CPC.O=CCC=O   activation energy 344 ± 2 kJ/mol   energy change 90 ± 2 kJ/mol
  CC=O.CP(C)C=O   activation energy 385 ± 2 kJ/mol   energy change 68 ± 2 kJ/mol  (loss of acetaldehyde)


O=CCC(O)C(=O)O
  C=CO.O=CC(=O)O   activation energy 170 ± 1 kJ/mol   energy change 118 ± 1 kJ/mol
  O=C1O[C@H](O)C[C@H]1O   activation energy 175 ± 1 kJ/mol   energy change -20 ± 1 kJ/mol
  O=C1O[C@H](O)C[C@@H]1O   activation energy 191 ± 1 kJ/mol   energy change -14 ± 1 kJ/mol
  OC1C=COC1(O)O   activation energy 211 ± 1 kJ/mol   energy change 53 ± 1 kJ/mol
  O=C(O)[C@H]1C[C@H](O)O1   activation energy 232 ± 2 kJ/mol   energy change 53 ± 1 kJ/mol
  OC1=C(O)OC(O)C1   activation energy 236 ± 2 kJ/mol   energy change 97 ± 1 kJ/mol
  O=C(O)C(O)/C=C\O   activation energy 292 ± 1 kJ/mol   energy change 29 ± 1 kJ/mol  ([1,3] hydrogen shift)
  O=C=O.O=CCCO   activation energy 339 ± 1 kJ/mol   energy change -27 ± 1 kJ/mol  (loss of carbon dioxide)
  CC=O.O=CC(=O)O   activation energy 416 ± 1 kJ/mol   energy change 79 ± 1 kJ/mol  (loss of acetaldehyde)


CC(O)CC=O
  C=CO.CC=O   activation energy 167 ± 1 kJ/mol   energy change 103 ± 1 kJ/mol  (loss of acetaldehyde)
  C[C@H]1C[C@H](O)O1   activation energy 225 ± 1 kJ/mol   energy change 54 ± 1 kJ/mol
  CC(O)/C=C\O   activation energy 229 ± 1 kJ/mol   energy change 32 ± 1 kJ/mol
  C=CO.C=CO   activation energy 254 ± 1 kJ/mol   energy change 142 ± 1 kJ/mol
  C=CC.O=CO   activation energy 268 ± 1 kJ/mol   energy change 32 ± 1 kJ/mol  (loss of formic acid)
  CC(O)/C=C/O   activation energy 299 ± 1 kJ/mol   energy change 42 ± 1 kJ/mol  ([1,3] hydrogen shift)
  C=CCC=O.O   activation energy 303 ± 1 kJ/mol   energy change 77 ± 1 kJ/mol  (loss of water)
  CC=O.CC=O   activation energy 375 ± 1 kJ/mol   energy change 64 ± 1 kJ/mol  (loss of acetaldehyde)
  C.O=CCC=O   activation energy 388 ± 1 kJ/mol   energy change 70 ± 1 kJ/mol  (loss of methane)